Computed reactions and their energies (electronic energies, gas phase; relative to separate molecules; products apart, ions in contact)

Cl[C@]1(Br)O[C@H]1[OH:1].[CH-]1[S+]2OC12[C:3]#[CH:2]>>Cl[C@]1(Br)O[C@H]1[O:1]/[CH:2]=[CH:3]/C12[CH-][S+]1O2
broken O1–H4; formed O1–C2, H4–C3
energy change -1.24 ± 0.04 eV


Cc1cscnc1=[S:1].O=c1n(Cl)o[nH]o[nH:2]1>>Cc1c[s+]cnc1[SH:1].[O-]c1n(Cl)o[nH]o[n:2]1
broken N2–H3; formed S1–H3
energy change 0.60 ± 0.05 eV

Cc1cs[cH:1]nc1=[S:2].Cln1o[nH]o[nH][c:4]1=[O:3]>>CC1=CS[C@H:1]2N=C1[S:2][O:3][C@:4]21NONON1Cl
formed C1–C4, S2–O3
energy change 2.35 ± 0.05 eV


CC1=C=[N:1][N:2]=N1>>C[C-](C#[N:1])[N+]#[N:2]
broken N1–N2
energy change -3.49 ± 0.02 eV

CC1=[C:1]=[N:2][N:3]=[N:4]1>>CC1=[C:1]=[N:4]1.[N:2]#[N:3]
broken C1–N2, N3–N4; formed C1–N4
energy change -2.66 ± 0.02 eV


C#C[C:1]#C/C=C\[OH:2]>>C#C[CH:1]=C=CC=[O:2]
broken O2–H3; formed C1–H3
energy change 0.01 ± 0.01 eV

O/C=[CH:2]\C#CC#[CH:1]>>OC=[C:2]=C=C=C=[CH2:1]
broken C2–H3; formed C1–H3
energy change 0.82 ± 0.01 eV